Calculated reaction path (gas phase, no zero-point energy; ±1.7 kJ/mol)

CC(=O)C(C)(C=O)CCO → CC(=O)[C@]1(C)CCO[C@@H]1O

Reactant (Å):
C -1.030 -1.304 1.988
C 0.302 -0.715 1.601
O 1.229 -0.679 2.376
C 0.451 -0.153 0.170
C 1.763 0.607 0.050
C 0.497 -1.374 -0.745
O -0.474 -2.005 -1.088
C -0.779 0.699 -0.174
C -0.621 1.472 -1.475
O -0.188 0.656 -2.552
H -1.733 -0.495 2.189
H -1.443 -1.908 1.182
H -0.906 -1.895 2.889
H 2.588 -0.005 0.407
H 1.741 1.510 0.658
H 1.949 0.880 -0.988
H 1.510 -1.681 -1.056
H -1.651 0.046 -0.241
H -0.968 1.417 0.628
H -1.563 1.969 -1.718
H 0.141 2.242 -1.373
H -0.832 -0.044 -2.681

Transition state (Å), 146 kJ/mol above it:
C -1.090 -1.421 1.794
C 0.262 -0.835 1.496
O 1.207 -1.013 2.233
C 0.439 0.004 0.221
C 1.755 0.767 0.281
C 0.448 -0.925 -1.000
O -0.546 -1.759 -1.213
C -0.750 0.930 -0.070
C -0.581 1.297 -1.538
O -0.049 0.123 -2.187
H -1.768 -0.629 2.117
H -1.504 -1.878 0.896
H -0.988 -2.148 2.594
H 2.580 0.083 0.463
H 1.744 1.490 1.095
H 1.944 1.294 -0.654
H 1.451 -1.227 -1.319
H -1.687 0.397 0.069
H -0.748 1.812 0.570
H -1.513 1.564 -2.028
H 0.138 2.100 -1.684
H -0.762 -0.791 -2.091

Product (Å), at -32 kJ/mol:
C -1.158 -1.187 1.882
C 0.224 -0.936 1.350
O 1.190 -1.501 1.816
C 0.423 0.039 0.188
C 1.728 0.806 0.377
C 0.478 -0.727 -1.137
O -0.560 -1.683 -1.130
C -0.737 0.994 -0.124
C -0.538 1.291 -1.613
O 0.285 0.233 -2.134
H -1.577 -0.265 2.290
H -1.809 -1.521 1.077
H -1.105 -1.942 2.661
H 2.564 0.120 0.478
H 1.677 1.415 1.279
H 1.909 1.461 -0.474
H 1.441 -1.205 -1.322
H -1.696 0.510 0.036
H -0.696 1.898 0.482
H -1.479 1.316 -2.159
H -0.010 2.227 -1.784
H -0.570 -2.105 -1.992

Changing bonds at start, saddle and product (Å; atoms numbered as listed): O10–H22 0.96, 1.16, 2.49; C6–O10 2.80, 1.66, 1.40; O7–H22 2.55, 1.32, 0.96